Lowest calculated barriers found (gas phase, no zero-point energy; relative to separate molecules)

reaction, barrier, reaction energy (kJ/mol)
C=CC=C.COCCC(N)=O>>C=CC(C)OC(=N)CCOC  200 ± 3  -2 ± 3
C=CC=C.COCCC(N)=O>>C=CCCOC(=N)CCOC  202 ± 3  9 ± 3
C=CC=C.COCCC(N)=O>>C=CC(C)O/C(N)=C\COC  209 ± 3  55 ± 3
C=CC=C.COCCC(N)=O>>C=CCCO/C(N)=C\COC  221 ± 3  67 ± 3
C=CC=C.COCCC(N)=O>>C/C=C\CCOCCC(N)=O  232 ± 9  -83 ± 3